Calculated reactions, lowest barriers found (electronic energies, gas phase; products apart; from a machine-learned potential, ±0.6 kcal/mol)

# O=C(N=C=S)OCF
  O=C=NC(=S)OCF   Ea = 40.5 kcal/mol, reaction energy 7.4 kcal/mol  ([1,3] shift of a group)
  O=C=NC=S.O=CF   Ea = 52.8 kcal/mol, reaction energy 15.3 kcal/mol
  C=O.O=C=NC(F)=S   Ea = 59.6 kcal/mol, reaction energy 30.1 kcal/mol  (loss of formaldehyde)
  C=O.O=C(F)N=C=S   Ea = 64.4 kcal/mol, reaction energy 21.0 kcal/mol  (loss of formaldehyde)
  O=C=N[C]SOCF   Ea = 76.3 kcal/mol, reaction energy 57.2 kcal/mol  ([1,4] shift of a group)